Easiest reactions found, calculated (electronic energies, gas phase; relative to separate molecules; products apart, ions in contact; closed-shell steps only)

Start: C#CNNCC(=O)C(=O)Br

| product | reaction energy (eV) | barrier (eV) | kind |
|---|---|---|---|
| C=C=N.N=CC(=O)C(=O)Br | -0.87 ± 0.03 | 1.27 ± 0.03 |  |
| O=C(Br)C1(O)C=C=NNC1 | -0.05 ± 0.03 | 1.46 ± 0.03 |  |
| O=C1CNN=C=CC1(O)Br | -0.38 ± 0.03 | 1.68 ± 0.03 |  |
| O=C(Br)C(=O)C1[C]NNC1 | -0.54 ± 0.03 | 1.80 ± 0.03 |  |
| C=C/N=[NH+]\C=C(\[O-])C(=O)Br | -0.96 ± 0.03 | 2.98 ± 0.03 |  |

Start: C[C@@H](O)O[Si@H](C)S

| product | reaction energy (eV) | barrier (eV) | kind |
|---|---|---|---|
| CC=O.C[SiH](O)S | 0.47 ± 0.02 | 1.41 ± 0.02 | loss of acetaldehyde |
| C.CC(O)O[SiH]=S | 0.85 ± 0.02 | 2.28 ± 0.02 | loss of methane |
| C=CO.C[SiH](O)S | 0.87 ± 0.02 | 2.74 ± 0.02 |  |

Start: CCC1(N)OCC1=O

| product | reaction energy (eV) | barrier (eV) | kind |
|---|---|---|---|
| C/C=C(/N)C(=O)CO | -0.32 ± 0.02 | 1.87 ± 0.02 |  |
| CCC(N)C(=O)C=O | -0.33 ± 0.02 | 2.08 ± 0.02 |  |
| CCC(=N)C(=O)CO | -0.44 ± 0.02 | 2.33 ± 0.02 |  |
| CCC(=N)OCC=O | -0.38 ± 0.02 | 2.45 ± 0.02 |  |
| C=O.CC[C]N.[C-]#[O+] | 2.31 ± 0.03 | 2.61 ± 0.02 |  |
| CCC(N)=O.[C]1CO1 | 2.28 ± 0.03 | 3.03 ± 0.03 |  |

Start: C[C@@H]1OC[C@H](N)CC1=O

| product | reaction energy (eV) | barrier (eV) | kind |
|---|---|---|---|
| C=C(O)C(C)OCC=N | 1.17 ± 0.03 | 2.07 ± 0.03 |  |
| C/C=C(\O)CC(N)C=O | 0.49 ± 0.03 | 3.09 ± 0.03 |  |
| C=CC(=O)CC(N)CO | 0.43 ± 0.03 | 3.15 ± 0.03 |  |
| CC1=C(O)CC(N)CO1 | 0.38 ± 0.03 | 3.26 ± 0.03 | [1,3] hydrogen shift |
| C[C@@H]1OC[C@H]2C[C@]1(O)N2 | 0.75 ± 0.03 | 3.82 ± 0.03 |  |

Start: C=C(COC)C(=O)OC

| product | reaction energy (eV) | barrier (eV) | kind |
|---|---|---|---|
| C=C(C)C(=O)OC.C=O | 0.31 ± 0.02 | 1.99 ± 0.02 | loss of formaldehyde |

Start: CC1(C)CCCC1O

| product | reaction energy (eV) | barrier (eV) | kind |
|---|---|---|---|
| CC1(C)C=CCC1.O | 0.50 ± 0.01 | 2.90 ± 0.01 | loss of water |
| CCCC(C)(C)C=O | 0.22 ± 0.01 | 3.59 ± 0.01 |  |

Start: NC12CN1O2

| product | reaction energy (eV) | barrier (eV) | kind |
|---|---|---|---|
| C=NC(N)=O | -3.73 ± 0.02 | 0.53 ± 0.09 |  |
| C=C(N)N=O | -1.11 ± 0.02 | 0.97 ± 0.09 |  |

Start: C=CC1CN1O.ClCC12C=C1C2

| product | reaction energy (eV) | barrier (eV) | kind |
|---|---|---|---|
| ON1C[C@@H]1CC[C@@H]1C2=C[C@@]21CCl | -0.98 ± 0.04 | 0.89 ± 0.04 | addition |

Start: N#CC1=C2[C@@H](F)OC[C@@H]2[C@H]1Br

| product | reaction energy (eV) | barrier (eV) | kind |
|---|---|---|---|
| N#C/C(=C\Br)C1=CCOC1F | -0.98 ± 0.03 | 0.98 ± 0.03 | ring opening |
| Br.N#CC1=CC2=C1C(F)OC2 | 2.33 ± 0.04 | 2.85 ± 0.09 | loss of hydrogen bromide |
| N#CC1=C(Br)C(CO)/C1=C\F | 0.19 ± 0.03 | 3.03 ± 0.03 |  |
| N=C=C1C2=C(F)OC[C@@H]2[C@H]1Br | 1.27 ± 0.03 | 3.31 ± 0.03 | [1,5] hydrogen shift |

Start: CC(C)/C=N/N.N/N=C(/O)S

| product | reaction energy (eV) | barrier (eV) | kind |
|---|---|---|---|
| CC(C)/C=[NH+]/N.N/N=C(/O)[S-] | 0.00 ± 0.03 | 0.03 ± 0.03 | hydrogen transfer between molecules |

Start: FN1CCO1.O=C=C1CC1F

| product | reaction energy (eV) | barrier (eV) | kind |
|---|---|---|---|
| O=C(F)[C@@]1(N2CCO2)C[C@@H]1F | -3.42 ± 0.03 | 1.26 ± 0.09 |  |

Start: C#CC1CC1.CN(C)/C=N/N

| product | reaction energy (eV) | barrier (eV) | kind |
|---|---|---|---|
| C=C(C1CC1)C(N=N)N(C)C | -1.10 ± 0.03 | 1.69 ± 0.03 | addition |
| CN(C)CN(N)C=C=C1CC1 | 0.17 ± 0.03 | 1.90 ± 0.03 | addition |